Easiest reactions found, calculated (gas phase, no zero-point energy; products apart; closed-shell steps only; machine-learned potential, ±1.5 kJ/mol)

product, barrier, reaction energy (kJ/mol)

Reactions of C/C(=C\O)CCC(C)C
CC(C)CCC(C)[C]O	261	+185  ([1,2] hydrogen shift)
C=C(C)C.C=C(C)CO	263	+105
CC(C)CCC(C)C=O	290	-28  ([1,3] hydrogen shift)
C[C@H]1CCC(C)(C)[C@@H]1O	444	-60
C=CC.CC/C(C)=C/O	480	+102  (loss of propene)